Computed reactions, easiest found (gas phase, no zero-point energy; products apart; from a machine-learned potential)

From C=C(Cl)SC(C)OC

| product | barrier (kcal/mol) | reaction energy (kcal/mol) |
|---|---|---|
| C=COC.CC(=S)Cl | 41 ± 1 | 15 ± 1 |
| C=C(S)Cl.C=COC | 51 ± 1 | 24 ± 1 |
| C=C(Cl)OC.CC=S | 67 ± 1 | 20 ± 1 |


From C=NC(=C)C(=S)N=S

| product | barrier (kcal/mol) | reaction energy (kcal/mol) |
|---|---|---|
| C=c1c([S-])ns[n+]1=C | 8 ± 2 | -5 ± 2 |
| C1N=C2CSN=C2S1 | 13 ± 2 | -60 ± 2 |
| C=NC1=C([S-])[N+](=S)C1 | 25 ± 2 | 1 ± 2 |
| C=NC1=C(N=S)SC1 | 28 ± 2 | -7 ± 2 |


From CC1=C=NCCC1CO

| product | barrier (kcal/mol) | reaction energy (kcal/mol) |
|---|---|---|
| CC1=C=[NH+]CCC1C[O-] | 42 ± 1 | 40 ± 1 |
| C[C@@H]1C2=NCC[C@H]1CO2 | 46 ± 1 | -6 ± 1 |
| C[C@@H]1C#[N+]CC[C@H]1C[O-] | 51 ± 2 | 43 ± 2 |
| C=C1CCN=C=C1C.O | 72 ± 1 | 8 ± 1 |
| C=O.CC1=C=NCCC1 | 93 ± 1 | 21 ± 1 |


From CC(C=C=C=S)CS

| product | barrier (kcal/mol) | reaction energy (kcal/mol) |
|---|---|---|
| C/C=C/C=C=S.C=S | 33 ± 1 | 16 ± 1 |
| CC1C=CC(=S)SC1 | 41 ± 1 | -41 ± 1 |
| CC1CC#CSSC1 | 51 ± 1 | -1 ± 1 |
| C#CC=S.C=CCS | 64 ± 1 | 32 ± 1 |


From CC(C)=NC=O

| product | barrier (kcal/mol) | reaction energy (kcal/mol) |
|---|---|---|
| C=C(C)/N=C\O | 32 ± 1 | 8 ± 1 |
| C=C(C)N=C=O.[H][H] | 57 ± 1 | 21 ± 1 |
| C=C(C)NC=O | 65 ± 1 | -4 ± 1 |
| CC1=NC(O)C1 | 93 ± 1 | 18 ± 1 |


From CC(C)=C(O)C#CCl

| product | barrier (kcal/mol) | reaction energy (kcal/mol) |
|---|---|---|
| C=C(C)C(O)=C=CCl | 43 ± 1 | -5 ± 1 |
| CC(C)C(=O)C#CCl | 66 ± 1 | -6 ± 1 |
| CC(C)=C=C=C(O)Cl | 71 ± 1 | 4 ± 1 |
| CC(C)=C1O/C1=C/Cl | 77 ± 1 | 14 ± 1 |